[R]C1COCO1 (loss of formaldehyde): calculated barriers for 5 substituents R (gas phase, no zero-point energy; closed-shell steps only; lowest routes found; machine-learned potential)

R = methyl: CC1COCO1 → C=O.CC1CO1

barrier, eV
OC1COCO1 → C=O.OC1CO1: 3.45 ± 0.01
CC1COCO1 → C=O.CC1CO1: 3.49 ± 0.01
C1COCO1 → C1CO1.C=O: 3.52 ± 0.01
FC(F)(F)OC1COCO1 → C=O.FC(F)(F)OC1CO1: 3.80 ± 0.03
ClC1COCO1 → C=O.ClC1CO1: 3.85 ± 0.02